Computed reactions and their energies (gas phase, electronic energies; products apart; closed-shell steps only; machine-learned potential, ±0.6 kcal/mol)

Start: CC(C)C=C(Br)Br

| product | reaction energy (kcal/mol) | kind |
|---|---|---|
| Br.CC(C)C#CBr | 34.4 | loss of hydrogen bromide |
| C[C@H]1C[C@@H]1C(Br)Br | 3.6 |  |

Start: C=CC(=C=O)C(C)P

| product | reaction energy (kcal/mol) | kind |
|---|---|---|
| C=C[C@]1(C=O)P[C@H]1C | -3.2 |  |
| CC=C=C(C)P.[C-]#[O+] | 9.7 | loss of carbon monoxide |
| CC1PCCC1=C=O | -18.5 |  |